Isomers by computed energy, kJ/mol (electronic energies, gas phase; best shapes found; ±3 kJ/mol)

isomer,energy
CO/C(CCF)=N\CCC#N,0
CO/C(CCF)=N\CC=C=N,116
C=C=NC(CCF)(N=C)OC,160